Calculated reactions, lowest barriers found (electronic energies, gas phase; reactants and products apart; closed-shell steps only)

# CC1=CC(=N)C1.O/C=C(\Cl)C=S
1. C[C@@]12CC(=N)[C@@H]1[C@@H](O)C(Cl)=CS2; ΔE -34.3 ± 0.8 kcal/mol, barrier 6.6 ± 0.8 kcal/mol  ([4+2] cycloaddition)
2. CC1(C(Cl)(C=O)C=S)CC(=N)C1; ΔE -19.5 ± 0.8 kcal/mol, barrier 32.0 ± 0.8 kcal/mol  (addition)
3. C[C@@H]1CC(=N)[C@H]1[C@@](Cl)(C=O)C=S; ΔE -21.6 ± 0.8 kcal/mol, barrier 37.3 ± 0.8 kcal/mol  (addition)
4. CC1=CC(=N)[C@@H]1[C@H](O)/C(Cl)=C\S; ΔE -16.2 ± 0.9 kcal/mol, barrier 43.4 ± 0.9 kcal/mol  (addition)

* * *

# CN/C=C1\CON1
1. C/[NH+]=C/C(=N)C[O-]; ΔE -4.1 ± 0.5 kcal/mol, barrier 19.3 ± 0.5 kcal/mol  (ring opening)
2. C=C(/C=[NH+]/C)N[O-]; ΔE 11.0 ± 2.1 kcal/mol, barrier 38.4 ± 2.1 kcal/mol  (ring opening)

* * *

# C=C(F)C1(O)CCCO1
1. C=C(F)C(=O)CCCO; ΔE 3.3 ± 0.6 kcal/mol, barrier 42.0 ± 0.6 kcal/mol
2. C=C(F)C1=CCCO1.O; ΔE 15.2 ± 0.6 kcal/mol, barrier 65.8 ± 0.6 kcal/mol  (loss of water)
3. C[C@@]1(F)O[C@@]12CCCO2; ΔE 5.7 ± 0.6 kcal/mol, barrier 70.4 ± 0.6 kcal/mol
4. C#CC1(O)CCCO1.F; ΔE 29.2 ± 0.6 kcal/mol, barrier 74.4 ± 0.6 kcal/mol  (loss of hydrogen fluoride)
5. C=C(F)/C(O)=C/CCO; ΔE 8.3 ± 0.6 kcal/mol, barrier 79.9 ± 0.6 kcal/mol
6. C=C(F)C(=O)OCCC; ΔE -6.2 ± 0.6 kcal/mol, barrier 80.0 ± 0.6 kcal/mol
7. C=CCC(O)(O)C(=C)F; ΔE 8.2 ± 0.6 kcal/mol, barrier 85.3 ± 0.6 kcal/mol

* * *

# CCC(C)ON1CNS1
1. C=N.CCC(C)ON=S; ΔE 2.0 ± 0.7 kcal/mol, barrier 38.8 ± 2.1 kcal/mol  (retro-[2+2] cycloaddition)

* * *

# C=C/C(CC)=N/NC[SiH3]
1. C=CC(=N)CC.N=C[SiH3]; ΔE 2.0 ± 0.6 kcal/mol, barrier 61.4 ± 0.6 kcal/mol
2. C.C=CC(=C)/N=N/C[SiH3]; ΔE 20.7 ± 0.7 kcal/mol, barrier 70.8 ± 0.7 kcal/mol  (loss of methane)

* * *

# CCO[C@@](C)(O)[C@@](C)(O)Cl
1. C=C(O)C(C)(O)OCC.Cl; ΔE 22.0 ± 0.7 kcal/mol, barrier 34.0 ± 0.7 kcal/mol  (loss of hydrogen chloride)
2. CCOC(C)(O)C(C)=O.Cl; ΔE 11.5 ± 0.7 kcal/mol, barrier 46.9 ± 0.7 kcal/mol  (loss of hydrogen chloride)
3. CC(=O)C(C)(O)Cl.CCO; ΔE 11.9 ± 0.7 kcal/mol, barrier 49.7 ± 0.7 kcal/mol  (loss of ethanol)
4. C.CCOC(=O)C(C)(O)Cl; ΔE -1.0 ± 0.7 kcal/mol, barrier 81.8 ± 0.7 kcal/mol  (loss of methane)

* * *

# CCCC(=N)CCC
1. C=C.C=C(N)CCC; ΔE 28.8 ± 0.6 kcal/mol, barrier 57.7 ± 0.6 kcal/mol  (loss of ethylene)
2. CC/C=C(/N)CCC; ΔE 3.9 ± 0.6 kcal/mol, barrier 67.2 ± 0.6 kcal/mol  ([1,3] hydrogen shift)
3. C=CC.CCCC=N; ΔE 27.5 ± 0.6 kcal/mol, barrier 81.2 ± 0.6 kcal/mol  (loss of propene)
4. CCC[C@@H]1N[C@H]1CC; ΔE 17.2 ± 0.6 kcal/mol, barrier 83.1 ± 2.1 kcal/mol
5. CCC.CCCC#N; ΔE 4.5 ± 0.6 kcal/mol, barrier 98.7 ± 0.6 kcal/mol

* * *

# C=CN(CF)CCCO
1. C/C=N/CF.C=CCO; ΔE 16.6 ± 0.6 kcal/mol, barrier 56.6 ± 0.6 kcal/mol
2. FCN1CCCOCC1; ΔE -4.5 ± 0.6 kcal/mol, barrier 67.4 ± 0.6 kcal/mol
3. C=CCN(C=C)CF.O; ΔE 11.9 ± 0.6 kcal/mol, barrier 71.7 ± 0.6 kcal/mol  (loss of water)
4. C=CN(CC)CF.C=O; ΔE 17.5 ± 0.6 kcal/mol, barrier 93.6 ± 0.6 kcal/mol  (loss of formaldehyde)